Computed reactions, easiest found (electronic energies, gas phase; reactants and products apart; closed-shell steps only)

reaction, reaction energy, barrier (kcal/mol)
NCC1C=NO1.NCN=C=O >> N/C=N\C(=O)N1CC(CN)O1  -24.8 ± 0.8  39.3 ± 0.8
NCC1C=NO1.NCN=C=O >> N/C=N\C(=O)[C@@H]1NO[C@H]1CN  -20.9 ± 0.8  40.6 ± 0.8
NCC1C=NO1.NCN=C=O >> NC[C@@H]1ON[C@@H]1NCN=C=O  -7.9 ± 0.8  51.2 ± 0.8
CC1CC[SiH2]CC1 >> C=CC(C)CC[SiH3]  +27.8 ± 0.5  81.5 ± 0.5
CC1CC[SiH2]CC1 >> C[C@@H]1CC[Si@@H](C)C1  -7.0 ± 0.5  116.5 ± 2.1
CC1CC[SiH2]CC1 >> CC1(C)CC[SiH2]C1  +1.6 ± 0.5  125.8 ± 2.1
C=C=C(NC)C(O)Cl >> C=C/C(C=O)=N\C.Cl  -4.1 ± 0.6  29.3 ± 0.6
C=C=C(NC)C(O)Cl >> C=C=C(C=O)NC.Cl  +11.6 ± 0.6  29.7 ± 0.6
C=C=C(NC)C(O)Cl >> C#C/C(=C/O)NC.Cl  +16.9 ± 0.6  38.5 ± 0.6
C=C=C(NC)C(O)Cl >> C#C/C(=C/Cl)NC.O  +15.3 ± 0.6  80.3 ± 0.7
O=C=NNCBr >> Br.C=NN=C=O  +11.7 ± 0.5  32.6 ± 0.4
O=C=NNCBr >> N#CO.N=CBr  +6.8 ± 0.4  51.9 ± 0.4
O=C=NNCBr >> C=N.N#COBr  +52.5 ± 0.4  64.7 ± 2.1
O=C=NNCBr >> C=N.O=C=NBr  +19.1 ± 0.4  65.9 ± 2.0
O=C=NNCBr >> N=C=O.N=CBr  -17.8 ± 0.4  73.3 ± 0.4
C[C@@H](O)O[C@@H](N)F >> CC=O.N.O=CF  +20.5 ± 0.5  29.1 ± 0.5
C[C@@H](O)O[C@@H](N)F >> CC(O)OC=N.F  +8.7 ± 0.5  38.1 ± 0.5
C[C@@H](O)O[C@@H](N)F >> CC=O.NC(O)F  +13.2 ± 0.5  48.5 ± 0.5
C[C@@H](O)O[C@@H](N)F >> C=CO.NC(O)F  +22.5 ± 0.5  63.1 ± 0.5
C[C@@H](O)O[C@@H](N)F >> CC(O)O.N=CF  +19.0 ± 0.5  63.1 ± 0.5
CCC(=S)N(CC)SC >> C=S.CC/N=C(/S)CC  +28.7 ± 0.6  45.1 ± 0.6
CCC(=S)N(CC)SC >> C=S.CC/N=C(\S)CC  +25.2 ± 0.6  50.0 ± 0.6
CCC(=S)N(CC)SC >> C=C.CC/C(S)=N\SC  +28.1 ± 0.6  58.5 ± 0.6
CCC(=S)N(CC)SC >> C/C=C(\S)N(CC)SC  +18.0 ± 0.6  63.4 ± 0.6
CCC(=S)N(CC)SC >> C=S.CCNC(=S)CC  +14.7 ± 0.6  67.1 ± 0.6
CCC(=S)N(CC)SC >> C=C.CCC(=S)NSC  +22.4 ± 0.6  83.8 ± 0.6
O=CC1(Cl)COC1 >> C=C(Cl)C=O.C=O  +6.8 ± 0.5  52.2 ± 2.1
O=CC1(Cl)COC1 >> ClC1=COCOC1  -10.6 ± 0.5  57.6 ± 2.1
O=CC1(Cl)COC1 >> O=CC1(CCl)CO1  -1.9 ± 0.5  58.0 ± 0.5
O=CC1(Cl)COC1 >> ClC1OC12COC2  +19.8 ± 0.5  63.7 ± 0.5
O=CC1(Cl)COC1 >> Cl.O=CC1=COC1  +14.5 ± 0.5  65.8 ± 0.5
O=CC1(Cl)COC1 >> Cl[C@@]12COC[C@@H]1O2  -0.4 ± 0.5  66.1 ± 2.1
O=CC1(Cl)COC1 >> Cl[C@]12CO[C@H]1OC2  +12.2 ± 0.5  79.6 ± 0.5
CC1C=C(C(=N)S)C1 >> CC1C=C(C(N)=S)C1  -10.8 ± 0.6  29.1 ± 0.6
CC1C=C(C(=N)S)C1 >> C=C(/C=C/C)C(=N)S  -7.3 ± 0.6  35.0 ± 0.6
CC1C=C(C(=N)S)C1 >> C[C@H]1C[C@]2(C1)SC2=N  +2.6 ± 0.6  56.2 ± 2.1
CC1C=C(C(=N)S)C1 >> CC1=C/C(=C(\N)S)C1  +4.5 ± 0.6  90.4 ± 0.6
CC1C=C(C(=N)S)C1 >> N/C(S)=C1\C[C@@H]2C[C@H]12  +15.3 ± 0.6  96.9 ± 0.7
CCNC(=O)/N=C(\C)OC >> CC/N=C([O-])/[NH+]=C(\C)OC  +31.4 ± 0.7  46.4 ± 0.7
CCNC(=O)/N=C(\C)OC >> C=C(/N=C(/[O-])[NH2+]CC)OC  +43.2 ± 0.7  51.9 ± 0.7
CCNC(=O)/N=C(\C)OC >> C=C=NC(=O)NCC.CO  +42.9 ± 0.7  83.1 ± 0.7
CCNC(=O)/N=C(\C)OC >> CC/N=C(/C)OC.N=C=O  +25.8 ± 0.7  108.2 ± 0.7
CC1=C(C#N)C(C)S1 >> C/C=C(\C#N)C(C)=S  +0.6 ± 0.6  26.6 ± 0.6
CC1=C(C#N)C(C)S1 >> C=C1SC(C)C1=C=N  +30.0 ± 0.6  67.0 ± 0.6
CC1=C(C#N)C(C)S1 >> C=CSC(C)=C=C=N  +44.1 ± 0.6  78.0 ± 0.6
C=C/C(C)=C(/N)N=C >> CC1=CCCN=C1N  -28.5 ± 0.6  19.5 ± 0.6
C=C/C(C)=C(/N)N=C >> C=C=C(C)/C(N)=N\C  +8.3 ± 0.6  35.4 ± 0.6
C=C/C(C)=C(/N)N=C >> C=CC1(C)CN=C1N  -1.2 ± 0.6  35.8 ± 0.6
C=C/C(C)=C(/N)N=C >> C[C@@]12C[C@@H]1CN=C2N  -20.0 ± 0.6  38.1 ± 2.1
C=C/C(C)=C(/N)N=C >> C=C/C(C)=C(/[NH-])[NH+]=C  +30.9 ± 2.1  53.6 ± 0.6
CCB(N)CO.N#CC(=N)CN >> CCB(N)COC(=N)C(=N)CN  -12.7 ± 0.8  51.4 ± 0.8
CCB(N)CO.N#CC(=N)CN >> CCB(CO)NC(=N)C(=N)CN  -12.0 ± 0.8  74.8 ± 0.9